Computed reactions and their energies (gas phase, no zero-point energy; reactants and products apart; from a machine-learned potential, ±0.03 eV)

product, reaction energy (eV)

**C/C=C(\C=N)CCOC**
C=C/C(=C\N)CCOC	0.12
COCCC1=CNC1C	0.82
CCC1(C=N)CCOC1	-0.61
C=C/C(C=N)=C/C.CO	0.74
COCCC1(C=N)CC1	0.33
C#N.C/C=C/CCOC	0.56

---

**CC1=C=C(Cl)B2SC1C2(F)F**
C/C(C#CCl)=C/C(F)(F)B=S	-1.46

---

**C[Si](C)(C)CCCl.O=CO**
C.C[Si](C)(CCCl)OC=O	-1.14
CC(O)O[Si](C)(C)CCCl	-1.10
CC=O.C[Si](C)(O)CCCl	-0.65
C[Si](C)(C)C(C=O)CCl.O	0.34
C[Si](C)(CC=O)CCCl.O	0.35
C[Si](C)(C)CC(Cl)C=O.O	0.41
C[Si](C)(C)CC(Cl)C(O)O	-0.07

---

**CO.OB(O)CCCl**
COB(O)CCCl.O	-0.07
CCCl.COB(O)O	-1.30